Reactions found by calculation (gas phase, no zero-point energy; closed-shell steps only; machine-learned potential)

reactant: C#CC1=[C:1](Br)C(C)C[CH2:2][CH2:3][S:4]1
product: C#CC([C@H:1](Br)[C@H](C)C[CH:2]=[CH2:3])=[S:4]
bonds: broken C2-H5, C3-S4; formed C1-H5
barrier: 2.45 ± 0.03 eV
reaction energy: 0.80 ± 0.03 eV

reactant: C#CC1=C(Br)C(C)C[CH2:1][CH2:2][S:3]1
product: C#C/C(=C(\Br)C(C)C[CH:1]=[CH2:2])[SH:3]
bonds: broken C1-H4, C2-S3; formed S3-H4
barrier: 3.24 ± 0.09 eV
reaction energy: 0.73 ± 0.03 eV

reactant: CC1[C:2](Br)=C(C#[CH:1])SCC[CH2:3]1
product: C[C@H]1[C@:2]2(Br)C(=C=[CH2:1])SCC[C@H:3]12
bonds: broken C3-H4; formed C1-H4, C2-C3
barrier: 3.59 ± 0.04 eV
reaction energy: 0.23 ± 0.03 eV

reactant: Br[C:2]1=C(C#[CH:1])SCCCC1[CH3:3]
product: Br[C@:2]12C(=C=[CH2:1])SCCC[C@H]1[CH2:3]2
bonds: broken C3-H4; formed C1-H4, C2-C3
barrier: 3.66 ± 0.03 eV
reaction energy: 0.20 ± 0.03 eV

reactant: S=[C:1]=[C:2]1C[C:4]2(CC2)[CH2:3]1
product: S=[C:1]1[C:2]2(C[C:4]23CC3)[CH2:3]1
bonds: broken C3-C4; formed C1-C3, C2-C4
barrier: 3.29 ± 0.03 eV
reaction energy: 1.11 ± 0.03 eV